Easiest reactions found, calculated (electronic energies, gas phase; products apart; closed-shell steps only; ±0.7 kcal/mol)

reaction, barrier, reaction energy (kcal/mol)
S=C=C(Br)[C@]12ON[C@H]1O2 -> O=C(/C=[NH+]\[O-])C(Br)=C=S | 13.9 | -37.6
S=C=C(Br)[C@]12ON[C@H]1O2 -> N=COC(=O)C(Br)=C=S | 27.2 | -85.6
S=C=C(Br)[C@]12ON[C@H]1O2 -> OC1(C(Br)=C=S)C=NO1 | 55.1 | -24.7
CC1COC=N/C1=C/C=O -> CC1=C(/C=C\O)N=COC1 | 32.9 | 2.7
CC1COC=N/C1=C/C=O -> C[C@H]1[C@H]2OC=N[C@@]12/C=C\O | 52.2 | 17.1
CC1COC=N/C1=C/C=O -> O/C=C\[C@]12C[C@H]1COC=N2 | 58.5 | 17.0
CC1COC=N/C1=C/C=O -> C=CC.O=CC=C=NC=O | 65.0 | 41.9
CC1COC=N/C1=C/C=O -> CO/C=C\C1=CCOC=N1 | 77.9 | 23.8
CC1COC=N/C1=C/C=O -> C/C=C1/C=C\OCO\C=N/1 | 83.6 | 22.5
CC1COC=N/C1=C/C=O -> C=N/C(=C/C=O)C(C)C=O | 84.7 | 18.2
CC[C@H]1CP(C)[C@@H]1F -> CCC1=CP(C)C1.F | 58.9 | 10.3